Partners for CCCC(=O)OC: lowest computed barriers found (electronic energies, gas phase; reactants and products apart; closed-shell steps only; from a machine-learned potential, ±0.03 eV)

| partner | products | barrier (eV) | reaction energy (eV) |
|---|---|---|---|
| trimethylphosphine | CCCC(O)(CP(C)C)OC | 3.44 | 0.11 |
| methylamine | CCCC(O)(NC)OC | 1.69 | 0.16 |
| phosphaethene | CC/C=C(/OC)OPC | 1.31 | -0.33 |
| formonitrile oxide | CCCC(=O)O/N=C\OC | 1.61 | -0.92 |
| hydrazine | CCCC(=O)NN.CO | 1.53 | -0.10 |
| hydrogen chloride | CCCC(O)(Cl)OC | 0.85 | 0.25 |